Computed activation energies (gas phase, no zero-point energy; relative to separate molecules; machine-learned potential, ±0.8 kcal/mol)

{"reactant": "CBOC(O)O.C[C@]12CN1[C@H]2F", "reactions_kcal_mol": [{"product": "CBO.C[C@]12CN1[C@H]2F.O=CO", "barrier": 21.6, "type": "loss of formic acid"}]}